Computed reactions and their energies (gas phase, electronic energies)

CS(=O)CSSCc1ccncc1

| product | reaction energy (kJ/mol) |
|---|---|
| C[S+](O)[CH-]SSCc1ccncc1 | +87 ± 4 |
| [CH2-][S+](O)CSSCc1ccncc1 | +121 ± 4 |
| CS(=O)CSSCC1=CC=N[C]C1 | +358 ± 9 |

* * *

OC1=NC(=S)CCNC1

| product | reaction energy (kJ/mol) |
|---|---|
| O=C1CNCCC(=S)N1 | -58 ± 3 |
| OC1=NC2(S)CCN2C1 | +39 ± 3 |
| C=NC/C(O)=N\C(=C)S | +97 ± 3 |
| O[C@H]1CNC[C@H]2SC2=N1 | +104 ± 3 |
| OC1=CNCCC(S)=N1 | +39 ± 3 |
| CCNCC(=O)N=C=S | -9 ± 3 |

* * *

C1=CC(C2=CC2)C1

| product | reaction energy (kJ/mol) |
|---|---|
| C=C/C=C/C1=CC1 | -71 ± 1 |
| C=C/C=C\C1=CC1 | -66 ± 1 |
| C1=C[C@@H]2[C@H]1C21CC1 | -1 ± 1 |
| C=CCC=C1C=C1 | -9 ± 1 |
| C1=CC12[C@H]1CC[C@H]12 | +61 ± 1 |